Computed reactions, easiest found (gas phase, no zero-point energy; products apart; closed-shell steps only)

reactant: C[C@@H]1CC[C@@H]1[C@](C)(O)S
product: CC(=S)[C@H]1CC[C@H]1C.O
reaction energy: 36 ± 3 kJ/mol
barrier: 173 ± 3 kJ/mol

reactant: C[C@@H]1CC[C@@H]1[C@](C)(O)S
product: CC(=O)[C@H]1CC[C@H]1C.S
reaction energy: 24 ± 3 kJ/mol
barrier: 183 ± 3 kJ/mol

reactant: C[C@@H]1CC[C@@H]1[C@](C)(O)S
product: C=CC.C=CC(C)(O)S
reaction energy: 83 ± 3 kJ/mol
barrier: 268 ± 9 kJ/mol

* * *

reactant: FC1COCOC1
product: C1=COCOC1.F
reaction energy: 42 ± 2 kJ/mol
barrier: 276 ± 2 kJ/mol

reactant: FC1COCOC1
product: FCC1COCO1
reaction energy: 12 ± 2 kJ/mol
barrier: 321 ± 2 kJ/mol

reactant: FC1COCOC1
product: C=CF.C=O.C=O
reaction energy: 202 ± 2 kJ/mol
barrier: 343 ± 2 kJ/mol

reactant: FC1COCOC1
product: CC(F)COC=O
reaction energy: -74 ± 2 kJ/mol
barrier: 373 ± 9 kJ/mol

reactant: FC1COCOC1
product: C1O[C@H]2OC[C@@H]12.F
reaction energy: 144 ± 2 kJ/mol
barrier: 375 ± 2 kJ/mol

reactant: FC1COCOC1
product: COCC(F)C=O
reaction energy: 43 ± 2 kJ/mol
barrier: 379 ± 9 kJ/mol

reactant: FC1COCOC1
product: C=C(F)COCO
reaction energy: 41 ± 2 kJ/mol
barrier: 380 ± 2 kJ/mol

reactant: FC1COCOC1
product: C=O.FC1COC1
reaction energy: 162 ± 2 kJ/mol
barrier: 382 ± 2 kJ/mol

* * *

reactant: CC1=CCN1C(C)C
product: C=C/C(C)=N/C(C)C
reaction energy: -74 ± 2 kJ/mol
barrier: 125 ± 2 kJ/mol

reactant: CC1=CCN1C(C)C
product: C=C/C(C)=N\C(C)C
reaction energy: -72 ± 2 kJ/mol
barrier: 169 ± 3 kJ/mol

reactant: CC1=CCN1C(C)C
product: C=CC.CC1=NCC1
reaction energy: 52 ± 2 kJ/mol
barrier: 218 ± 2 kJ/mol

reactant: CC1=CCN1C(C)C
product: C=C1[CH-]C[NH+]1C(C)C
reaction energy: 189 ± 2 kJ/mol
barrier: 320 ± 2 kJ/mol

* * *

reactant: CCCC(C)(CC)SC
product: C/C=C(/C)CCC.CS
reaction energy: 90 ± 3 kJ/mol
barrier: 274 ± 3 kJ/mol

reactant: CCCC(C)(CC)SC
product: C/C=C(\C)CCC.CS
reaction energy: 90 ± 3 kJ/mol
barrier: 280 ± 3 kJ/mol

reactant: CCCC(C)(CC)SC
product: C=C(CC)CCC.CS
reaction energy: 95 ± 3 kJ/mol
barrier: 284 ± 3 kJ/mol

reactant: CCCC(C)(CC)SC
product: CC[C@@H](C)[C@@H](CC)SC
reaction energy: 6 ± 3 kJ/mol
barrier: 379 ± 3 kJ/mol